Computed reactions, easiest found (gas phase, electronic energies; closed-shell steps only; machine-learned potential)

# C=C(C1CC1)C1CC1

| product | reaction energy (kcal/mol) | barrier (kcal/mol) | kind |
|---|---|---|---|
| C=CCC(=C)C1CC1 | -5.5 ± 0.3 | 62.6 ± 2.0 |  |
| C=C(/C=C/C)C1CC1 | -11.3 ± 0.3 | 63.4 ± 0.4 |  |
| C=C/C=C(\C)C1CC1 | -10.9 ± 0.3 | 72.3 ± 0.3 |  |
| C=C1[C@H](C)C[C@@H]2C[C@H]12 | -23.7 ± 0.3 | 90.0 ± 2.0 |  |
| C=C1CCC[C@H]2C[C@@H]12 | -26.2 ± 0.3 | 92.3 ± 0.3 |  |